Lowest calculated barriers found (electronic energies, gas phase; relative to separate molecules; products apart, ions in contact; closed-shell steps only; machine-learned potential)

product, barrier, reaction energy (kcal/mol)

ClC1COC1.O=C1CN1
Cl[C@@H]1CO[C@@]2(CN2)OC1	48.6 ± 0.6	-39.3 ± 0.6

CC1=CC[C@H](S)[C@H]1N
C[C@]12CC[C@H](S1)[C@H]2N	56.0 ± 2.1	+2.6 ± 0.6
CC1=CCC(S)=C1.N	64.8 ± 0.6	+10.2 ± 0.6
CC1=CC=CC1N.S	70.0 ± 0.6	+20.1 ± 0.6
C[C@]12CC[C@H](S)[C@H]1N2	76.7 ± 0.6	+8.7 ± 0.6

Cc1csc(Br)c1.O=c1ccc(=O)so1
CC1=C[C@]2(Br)S[C@H]1[C@@H]1C(=O)OSC(=O)[C@@H]12	20.6 ± 1.1	-7.1 ± 1.1
C=C1C=C(Br)S[C@H]1[C@H]1CC(=O)OSC1=O	31.5 ± 1.1	-8.2 ± 1.1
C=C1C=C(Br)S[C@H]1[C@H]1CC(=O)SOC1=O	31.9 ± 1.1	-9.3 ± 1.1
C=C1C=C(Br)S[C@H]1[C@@H]1CC(=O)SOC1=O	36.4 ± 1.1	-10.1 ± 1.1
C=C1C=C(Br)S[C@H]1[C@]1(O)C=CC(=O)SO1	39.4 ± 1.1	+9.9 ± 1.1
C=C1C=C(Br)S[C@H]1[C@]1(O)C=CC(=O)OS1	40.4 ± 1.1	+8.6 ± 1.1
C=C1C=C(Br)S[C@H]1O[C@@H]1C=CC(=O)OS1	52.9 ± 1.1	+20.1 ± 1.1
C[C@]12C=C(Br)S[C@H]1[C@H]1C=C(OSC1=O)O2	60.6 ± 1.1	+46.3 ± 1.1
CC1=CS[C@]2(Br)[C@H]1OC1=C[C@@H]2C(=O)SO1	62.1 ± 1.1	+45.9 ± 1.1
C[C@]12C=C(Br)S[C@H]1OC1=C[C@@H]2C(=O)OS1	67.5 ± 1.1	+59.0 ± 1.1

CC(N)=C=O.F/N=C(\Cl)SCl
CC(=N)C(=O)C(Cl)(NF)SCl	24.5 ± 0.8	-26.7 ± 0.8
CC(N)(Cl)C(=O)/C(=N\F)SCl	25.1 ± 0.8	-37.7 ± 0.8
CC(N)(/N=C(\Cl)SCl)C(=O)F	33.2 ± 2.1	-89.8 ± 0.8
CC(N)(S/C(Cl)=N/F)C(=O)Cl	35.4 ± 0.8	-45.1 ± 0.8

CNO/C(OC)=C(/C)NO
C=N.COC(=O)C(C)NO	11.9 ± 0.7	-46.2 ± 0.7
CN.COC(=O)/C(C)=[NH+]/[O-]	17.1 ± 0.7	-53.4 ± 0.7

C=C[C@H](CC)N[C@@H](C)O
C=CC(N)CC.CC=O	42.5 ± 0.6	+13.3 ± 0.6
C=CC(CC)/N=C/C.O	53.4 ± 0.6	+9.9 ± 0.6
C/C=C/CC.CC(=N)O	55.4 ± 0.6	-0.7 ± 0.6
C/C=C\NC(C)O.C=C	63.0 ± 0.7	+22.7 ± 0.6
C=C/C=C/C.CC(N)O	79.3 ± 0.6	+13.5 ± 0.6

C[C@H]1C(P)[C@@H]1C.N#CC#CCN
C[C@H]1[C@H](P)[C@@H]1CC(=C=C=N)CN	94.8 ± 0.8	-1.9 ± 0.8

CC(O)/C=C/P.CC1(F)C=C1S
C[C@H](O)[C@H](C=P)[C@]1(S)C[C@]1(C)F	20.5 ± 0.8	-39.4 ± 0.8
C[C@H](O)C[C@H](P)[C@@H]1C(=S)[C@]1(C)F	25.8 ± 0.9	-30.9 ± 0.8
C[C@H](O)[C@H](CP)[C@H]1C(=S)[C@@]1(C)F	27.8 ± 0.8	-29.2 ± 0.8
CC(O)/C=C/[PH-].CC1(F)CC1=[SH+]	31.7 ± 2.2	+24.1 ± 2.2

C=C1CC1CP
C=P.CC1=CC1	54.6 ± 0.4	+37.4 ± 0.4
C1PC[C@@H]2C[C@H]12	92.5 ± 0.5	-33.7 ± 0.4

CC1=C(C)N(C)PC1C
[CH2-]C1=C(C)C(C)P[NH+]1C	74.1 ± 0.6	+56.5 ± 0.6
[CH2-][N+]1=C(C)[C@H](C)[C@H](C)P1	78.3 ± 0.6	+31.4 ± 0.6

N=C1NOS1.OC(O)=S
N=C1NOS1.O=C(O)S	22.7 ± 0.7	-5.1 ± 0.6
OC(O)(S)NC1=NOS1	24.6 ± 0.7	-10.8 ± 0.6
OC(O)SNC1=NOS1	53.3 ± 0.7	+4.0 ± 0.6

C#C[C@](C)(Br)[C@@](C)(N)NC
C=C=C(C)Br.CNC(C)=N	44.7 ± 0.8	+6.9 ± 0.7
C#CC(C)Br.C/N=C(/C)N	52.5 ± 0.7	+9.7 ± 0.7
C#CC(C)(Br)/C(C)=N/C.N	62.3 ± 0.7	+11.6 ± 0.7